Hydrogen transfer between molecules: 5 computed examples (gas phase, no zero-point energy; relative to separate molecules; products in contact)

(barrier, reaction energy; kcal/mol)
CO/C=C(\C)O.ONC1=CCN1 → CO/C=C(\C)[O-].ONC1=[NH+]CC1: 6.4 ± 0.8, 1.1 ± 0.8
CSC(=N)N=O.NN/C=C(/N)S → CSC(=[NH2+])N=O.NN/C=C(/N)[S-]: 8.3 ± 0.9, -9.7 ± 2.2
CCC#CPN.FC1=C=NNC1 → CCC#C[PH]#[NH+].FC1=C[N-]NC1: 8.4 ± 2.2, -13.6 ± 2.2
CSC(=N)N=O.NN/C=C(/N)S → CSC(=N)N[O-].N/[NH+]=C/C(N)=S: 13.3 ± 2.2, -8.8 ± 2.2
CC1=NCC=N1.N=NC(O)=S → Cc1ncc[n-]1.[NH2+]=NC(O)=S: 22.3 ± 0.8, 2.9 ± 0.8